Calculated reaction energies (gas phase, no zero-point energy; reactants and products apart; from a machine-learned potential, ±0.8 kcal/mol)

# CC(C)N(C)F.CC(C)N[SiH3]
→ CC(C)N[SiH2]F.CNC(C)C: ΔE -94.7 kcal/mol